Easiest reactions found, calculated (gas phase, no zero-point energy; reactants and products apart; ±2 kJ/mol)

reactant: Br.COCB(O)O
product: COC[B-](O)([OH2+])Br
barrier: 79 kJ/mol
reaction energy: +40 kJ/mol

reactant: Br.COCB(O)O
product: COC.OB(O)Br
barrier: 159 kJ/mol
reaction energy: -61 kJ/mol

reactant: Br.COCB(O)O
product: CBr.OCB(O)O
barrier: 212 kJ/mol
reaction energy: -23 kJ/mol

reactant: Br.COCB(O)O
product: COC(Br)B(O)O.[H][H]
barrier: 246 kJ/mol
reaction energy: +53 kJ/mol

* * *

reactant: Br.COCS(C)(=O)=O
product: COCBr.C[SH](=O)=O
barrier: 216 kJ/mol
reaction energy: +41 kJ/mol

reactant: Br.COCS(C)(=O)=O
product: CO.CS(=O)(=O)CBr
barrier: 237 kJ/mol
reaction energy: -5 kJ/mol

reactant: Br.COCS(C)(=O)=O
product: CBr.COCS(=O)O
barrier: 271 kJ/mol
reaction energy: +45 kJ/mol

reactant: Br.COCS(C)(=O)=O
product: CS(=O)(=O)COCBr.[H][H]
barrier: 316 kJ/mol
reaction energy: +69 kJ/mol

* * *

reactant: Br.COCc1ccncc1
product: COCC1(Br)C=CN=CC1
barrier: 173 kJ/mol
reaction energy: +41 kJ/mol

reactant: Br.COCc1ccncc1
product: COCC1=CC=NC(Br)C1
barrier: 175 kJ/mol
reaction energy: +39 kJ/mol

reactant: Br.COCc1ccncc1
product: COC[C@H]1C=CN=C[C@@H]1Br
barrier: 215 kJ/mol
reaction energy: +51 kJ/mol